Ring closure (ring of 4), calculated reaction energy and barrier (gas phase, electronic energies; closed-shell steps only; machine-learned potential)

reaction energy, barrier in kJ/mol
CC/C(=N\C(F)=S)OC=O>>CCC1(OC=O)N=C(F)S1  20 ± 3  72 ± 3
C=C(SC)C(S)=C=O>>CSC1=C(S)C(=O)C1  -29 ± 2  90 ± 2
CC(=O)/[N+](C)=C/Cl>>CC1=[N+](C)C(Cl)O1  39 ± 2  126 ± 2
CC1(C)CCC=C1N=O>>CC1(C)CCC2ON=C21  52 ± 9  165 ± 9
C=CC(C=C)=CCO>>C=CC1=CCC1CO  15 ± 1  172 ± 1
C=C(SC)/C(C)=C\F>>CSC1=C(C)C(F)C1  2 ± 2  190 ± 2
C=C/C(=C\C)C(C)(O)S>>C[C@H]1CC=C1[C@](C)(O)S  24 ± 3  213 ± 3
CNC(O)/C=C\F>>C[NH+]1C(O)[CH-]C1F  195 ± 2  244 ± 2
C#CC(C)(Cl)N(C)CC>>CC[N+]1(C)C=[C-]C1(C)Cl  211 ± 3  247 ± 3
C=C(C)C1=C(Cl)OC1>>CC1=C2COC2(Cl)C1  140 ± 2  253 ± 2